Calculated barriers for different R in [R]CC=C=O with water (addition) (gas phase, no zero-point energy; relative to separate molecules; lowest routes found; from a machine-learned potential)

R = trifluoromethyl: O.O=C=CCC(F)(F)F → OC(O)=CCC(F)(F)F

| R | barrier (kcal/mol) | reaction energy (kcal/mol) |
|---|---|---|
| cyano | 31.4 ± 0.5 | -15.2 ± 0.5 |
| trifluoromethyl | 33.9 ± 0.6 | -13.8 ± 0.6 |
| acetamido | 34.9 ± 0.6 | -13.0 ± 0.6 |
| cyanomethyl | 34.9 ± 0.6 | -13.5 ± 0.6 |
| 2-oxopropyl | 35.2 ± 0.4 | -15.7 ± 0.4 |
| hydroxymethyl | 35.6 ± 0.3 | -15.8 ± 0.3 |